Computed barriers for different R in [R]C1CN1 with silane (electronic energies, gas phase; relative to separate molecules; lowest routes found; ±0.019 eV)

R = allyl: C=CCC1CN1.[SiH4] → C=CCC1CN1[SiH3].[H][H]

barrier, eV
C1CN1.[SiH4] → [H][H].[SiH3]N1CC1: 1.73
CP(C)C1CN1.[SiH4] → CP(C)C1CN1[SiH3].[H][H]: 1.74
C=C(C)C1CN1.[SiH4] → C=C(C)C1CN1[SiH3].[H][H]: 1.75
CC1CN1.[SiH4] → CC1CN1[SiH3].[H][H]: 1.76
C=CC1CN1.[SiH4] → C=CC1CN1[SiH3].[H][H]: 1.76
C=CCC1CN1.[SiH4] → C=CCC1CN1[SiH3].[H][H]: 1.78
NCC1CN1.[SiH4] → NCC1CN1[SiH3].[H][H]: 1.78
ClCC1CN1.[SiH4] → [H][H].[SiH3]N1CC1CCl: 1.84
FC(F)C1CN1.[SiH4] → FC(F)C1CN1[SiH3].[H][H]: 1.88
OCC1CN1.[SiH4] → OCC1CN1[SiH3].[H][H]: 1.89
CC(C)C1CN1.[SiH4] → CC(C)C1CN1[SiH3].[H][H]: 1.91
CSC1CN1.[SiH4] → CSC1CN1[SiH3].[H][H]: 1.98
NC(=O)C1CN1.[SiH4] → NC(=O)C1CN1[SiH3].[H][H]: 1.99